Lowest calculated barriers found (gas phase, no zero-point energy)

From C=C/C(=C\O)C(=O)S

| product | barrier (eV) | reaction energy (eV) | kind |
|---|---|---|---|
| C/C=C(\C=O)C(=O)S | 1.06 ± 0.02 | -0.18 ± 0.02 | [1,5] hydrogen shift |
| C/C=C(/C=[OH+])C(=O)[S-] | 1.77 ± 0.09 | 1.70 ± 0.09 | [1,5] hydrogen shift |
| O=C1SCC/C1=C\O | 2.85 ± 0.09 | -0.79 ± 0.02 |  |